Loss of methane: 6 computed examples (gas phase, no zero-point energy; products apart; closed-shell steps only; from a machine-learned potential)

reaction energy, barrier in kJ/mol
CCOPC(C)O | C.CCOPC=O | +61 ± 2 | 385 ± 2
CN/C(C)=N/CCC(C)C | C.CNC1=NCCC1(C)C | -6 ± 3 | 450 ± 9
C[C@H]1[C@H](S)CN[Si@H]1C | C.C[C@@H]1[SiH]=NC[C@H]1S | +238 ± 2 | 376 ± 2
CC1(C)CC(S)=CN1 | C.CC1=NC=C(S)C1 | +51 ± 2 | 350 ± 9
CNC(C)(C)C(N)O | C.C/N=C(/C)C(N)O | +76 ± 2 | 445 ± 2
CO/C(O)=C/C(C)=O | C.COC(=O)C=C=O | +7 ± 1 | 191 ± 2